Computed reactions and their energies (gas phase, electronic energies; products apart; from a machine-learned potential)

reactant: O=[N:1][CH:2]1OC=N[CH2:3]1
product: O=[NH:1].c1n[cH:3][cH:2]o1
bonds: broken N1-C2, C3-H4; formed N1-H4
reaction energy: 13.8 ± 2.1 kcal/mol

reactant: C1=[N:3]C[CH:2](N=[O:1])[O:4]1
product: C([N:3]1C[CH:2]=N[O:1]1)=[O:4]
bonds: broken C2-O4; formed O1-N3
reaction energy: 7.5 ± 0.5 kcal/mol

reactant: C1=NC[CH:2](N=[O:1])O1
product: C1=NC/[C:2](=N\[OH:1])O1
bonds: broken C2-H3; formed O1-H3
reaction energy: -18.4 ± 0.5 kcal/mol

reactant: O=NC1CN=[CH:1][O:2]1
product: O=NC(C[N+]#[C-:1])[OH:2]
bonds: broken C1-O2, C1-H3; formed O2-H3
reaction energy: 17.1 ± 0.5 kcal/mol